Computed barriers for different R in [R]C=C=O with acetaldehyde enolate (hydrogen transfer between molecules) (gas phase, no zero-point energy; relative to the pair in contact; products in contact; lowest routes found)

R = phenyl: C=C[O-].O=C=Cc1ccccc1 → C=CO.[O-]C#Cc1ccccc1

R,barrier / kcal/mol,reaction energy / kcal/mol
2-thienyl,0.6 ± 0.8,-8.1 ± 0.8
isopropenyl,0.7 ± 0.4,-4.3 ± 0.4
methylthio,0.7 ± 0.6,-4.0 ± 0.6
trimethylsilyl,0.8 ± 0.7,-6.7 ± 0.7
phenyl,1.8 ± 0.5,-4.1 ± 0.5
4-aminophenyl,2.3 ± 0.9,-2.2 ± 0.9
H,2.4 ± 0.2,-1.2 ± 0.2
propargyl,4.7 ± 0.4,2.0 ± 0.4
ethyl,4.7 ± 0.3,1.5 ± 0.3
allyl,4.7 ± 0.4,1.3 ± 0.4
2-oxopropyl,4.8 ± 0.4,2.3 ± 0.4
methyl,5.3 ± 0.3,2.2 ± 0.3